Computed barriers for different R in [R]c1ncccn1 (gas phase, no zero-point energy; closed-shell steps only; lowest routes found; ±0.6 kcal/mol)

R = bromo: Brc1ncccn1 → [C-]#[N+]/C(Br)=N\C=C

R,barrier / kcal/mol,reaction energy / kcal/mol
tert-butyl,113.2,47.5
methyl,113.8,48.6
fluoromethyl,114.0,49.7
bromo,115.5,52.5
chloro,115.7,53.0
fluoro,116.3,55.3